Calculated reactions, lowest barriers found (gas phase, electronic energies; machine-learned potential)

reaction, barrier, reaction energy (kcal/mol)
C=C1C=CPC=C1C=S >> C=C1C=CP2CC12C=S  35.5 ± 2.1  -1.8 ± 0.6
C=C1C=CPC=C1C=S >> [S-]C1CC2=C1C=[PH+]C=C2  52.8 ± 2.1  43.3 ± 2.3
C=C1C=CPC=C1C=S >> C=C1C2=CS[C@H]1[C@@H]1P[C@H]21  69.3 ± 0.6  52.9 ± 0.7